Calculated reactions, lowest barriers found (electronic energies, gas phase; products apart; closed-shell steps only)

{
  "reactant": "CC(OCN)C(F)(F)C[SiH3]",
  "reactions_kcal_mol": [
    {
      "product": "CC(OCN[SiH3])C(C)(F)F",
      "reaction_energy": -11.1,
      "barrier": 57.6,
      "error": 0.7
    },
    {
      "product": "C=CC(F)(F)C[SiH3].NCO",
      "reaction_energy": 21.9,
      "barrier": 76.2,
      "error": 0.7
    },
    {
      "product": "COC(C)C(F)(F)C[SiH2]N",
      "reaction_energy": -21.2,
      "barrier": 83.0,
      "error": 0.7
    },
    {
      "product": "CC(F)(F)C(C[SiH3])OCN",
      "reaction_energy": 3.0,
      "barrier": 99.7,
      "error": 0.7
    }
  ]
}

{
  "reactant": "C/C=C1/CCC(F)N1CC",
  "reactions_kcal_mol": [
    {
      "product": "C=C.CCC1=NC(F)CC1",
      "reaction_energy": 18.0,
      "barrier": 57.9,
      "error": 0.7,
      "type": "loss of ethylene"
    },
    {
      "product": "C=C[C-]1CCC(F)[NH+]1CC",
      "reaction_energy": 58.0,
      "barrier": 62.0,
      "error": 0.7,
      "type": "[1,4] hydrogen shift"
    },
    {
      "product": "C/C=C1/CCC(F)N1.C=C",
      "reaction_energy": 20.4,
      "barrier": 79.7,
      "error": 0.7,
      "type": "loss of ethylene"
    },
    {
      "product": "C/C=C1/CC=CN1CC.F",
      "reaction_energy": 19.1,
      "barrier": 86.6,
      "error": 0.7,
      "type": "loss of hydrogen fluoride"
    },
    {
      "product": "CC/N=C(\\CC)C/C=C/F",
      "reaction_energy": 19.6,
      "barrier": 88.4,
      "error": 2.1
    },
    {
      "product": "C[C@@H]1CCN2[C@@H]1CC[C@@H]2F",
      "reaction_energy": -9.6,
      "barrier": 112.0,
      "error": 0.8
    }
  ]
}